Easiest reactions found, calculated (gas phase, electronic energies; products apart; machine-learned potential)

Start: CNO/C=C\C(C)PC

| product | barrier (kJ/mol) | reaction energy (kJ/mol) | kind |
|---|---|---|---|
| C=N.CPC(C)CC=O | 138 ± 3 | -103 ± 3 |  |
| C/C=C\CONC.C=P | 234 ± 3 | 141 ± 3 |  |
| CNOC[C@H]1[C@@H](C)P1C | 272 ± 9 | 1 ± 3 |  |
| CN.CPC(C)C=C=O | 305 ± 3 | -97 ± 3 | loss of methylamine |